Calculated reactions, lowest barriers found (gas phase, no zero-point energy; products apart; closed-shell steps only; ±2 kJ/mol)

Start: O=C(O)PCS
  OC1(O)PCS1   barrier 188 kJ/mol   ΔE +79 kJ/mol
  OC(O)=PCS   barrier 189 kJ/mol   ΔE +72 kJ/mol
  C=S.OC(O)=P   barrier 201 kJ/mol   ΔE +202 kJ/mol
  O=C=O.PCS   barrier 203 kJ/mol   ΔE -19 kJ/mol  (loss of carbon dioxide)


Start: C=C(Br)C1=CCN=C1
  C=C(Br)C1=CN=CC1   barrier 122 kJ/mol   ΔE +3 kJ/mol  ([1,5] hydrogen shift)
  C=C(Br)c1cc[nH]c1   barrier 149 kJ/mol   ΔE -64 kJ/mol  ([1,5] hydrogen shift)
  C=C(Br)C1=CCN[C]1   barrier 325 kJ/mol   ΔE +135 kJ/mol  ([1,2] hydrogen shift)


Start: CC(C)=NC(=S)C(N)CN
  C=N.CC(C)=N/C(S)=C/N   barrier 146 kJ/mol   ΔE +131 kJ/mol
  CC(C)N=C=S.N=CCN   barrier 213 kJ/mol   ΔE +45 kJ/mol


Start: N#CC(N)(N)CCl
  Cl.N#CC(=N)CN   barrier 198 kJ/mol   ΔE +64 kJ/mol  (loss of hydrogen chloride)
  N.N#CC(=N)CCl   barrier 232 kJ/mol   ΔE +65 kJ/mol  (loss of ammonia)
  N#CC(N)([NH3+])[CH-]Cl   barrier 281 kJ/mol   ΔE +271 kJ/mol  ([1,3] hydrogen shift)


Start: COC(=O)CPCO
  COC1(O)CPCO1   barrier 183 kJ/mol   ΔE +34 kJ/mol
  CO.O=C1CPCO1   barrier 203 kJ/mol   ΔE +48 kJ/mol  (loss of methanol)
  C=PCC(=O)OC.O   barrier 203 kJ/mol   ΔE +49 kJ/mol  (loss of water)
  C=O.COC(=O)CP   barrier 245 kJ/mol   ΔE +93 kJ/mol  (loss of formaldehyde)
  COC1(O)CP1CO   barrier 259 kJ/mol   ΔE +129 kJ/mol
  C=C=O.COPCO   barrier 289 kJ/mol   ΔE +151 kJ/mol  (loss of ketene)
  CO/C(O)=C/PCO   barrier 300 kJ/mol   ΔE +103 kJ/mol  ([1,3] hydrogen shift)
  COP(CO)CC=O   barrier 387 kJ/mol   ΔE +27 kJ/mol


Start: CC(Cl)C#CCO
  C=CC#CCO.Cl   barrier 230 kJ/mol   ΔE +67 kJ/mol  (loss of hydrogen chloride)
  CC=C=C=CO.Cl   barrier 231 kJ/mol   ΔE +80 kJ/mol  (loss of hydrogen chloride)
  C=C=C=C(C)Cl.O   barrier 295 kJ/mol   ΔE +65 kJ/mol  (loss of water)
  C=C=C(O)C(C)Cl   barrier 297 kJ/mol   ΔE -20 kJ/mol  ([1,3] shift of a group)
  CC(Cl)/C=C1\CO1   barrier 339 kJ/mol   ΔE +15 kJ/mol
  CC(Cl)C#CC=O.[H][H]   barrier 407 kJ/mol   ΔE +109 kJ/mol  (loss of hydrogen)


Start: CC(=N)CN(C)CCO
  C=C(C)N.C=NCCO   barrier 264 kJ/mol   ΔE +74 kJ/mol
  C/C(N)=C\N(C)CCO   barrier 290 kJ/mol   ΔE +32 kJ/mol  ([1,3] hydrogen shift)
  C=CN(C)CC(C)=N.O   barrier 313 kJ/mol   ΔE +35 kJ/mol  (loss of water)
  C=O.CC(=N)CN(C)C   barrier 398 kJ/mol   ΔE +86 kJ/mol  (loss of formaldehyde)
  CC(=N)OCCN(C)C   barrier 421 kJ/mol   ΔE -9 kJ/mol
  CC#N.CN(C)CCO   barrier 431 kJ/mol   ΔE +25 kJ/mol
  C.CN(CC#N)CCO   barrier 439 kJ/mol   ΔE +29 kJ/mol  (loss of methane)


Start: COCCPC(C)(C)C
  C=CPC(C)(C)C.CO   barrier 270 kJ/mol   ΔE +68 kJ/mol  (loss of methanol)
  C.C=O.C=PC(C)(C)C   barrier 358 kJ/mol   ΔE +126 kJ/mol